Calculated reactions, lowest barriers found (electronic energies, gas phase; reactants and products apart; closed-shell steps only; from a machine-learned potential, ±0.6 kcal/mol)

Reactions of COC(S)(Cl)OC(C)(C)F

| product | reaction energy (kcal/mol) | barrier (kcal/mol) |
|---|---|---|
| COC(=S)OC(C)(C)F.Cl | -5.0 | 20.7 |
| CC(C)(O)F.COC(=S)Cl | -0.9 | 38.9 |
| CC(C)(F)OC(=S)Cl.CO | 13.1 | 40.9 |
| C=C(C)OC(S)(Cl)OC.F | 19.0 | 58.0 |


Reactions of COCC(O)=C=N

| product | reaction energy (kcal/mol) | barrier (kcal/mol) |
|---|---|---|
| N=CC1(O)COC1 | -15.3 | 42.6 |
| COCC([O-])=C=[NH2+] | 9.5 | 42.8 |
| C=C(O)C#N.CO | -15.1 | 47.6 |
| COCC(=O)C=N | -20.9 | 49.4 |
| C=C(O)C=N.C=O | -12.7 | 49.6 |
| COCC(=O)C#N.[H][H] | 1.3 | 66.5 |
| CC(=N)C1(O)CO1 | -23.9 | 74.0 |


Reactions of CN1CC(=O)OC1O

| product | reaction energy (kcal/mol) | barrier (kcal/mol) |
|---|---|---|
| CN(C=O)CC(=O)O | -11.1 | 27.5 |
| CN(CC=O)C(=O)O | -4.4 | 73.1 |


Reactions of C[C@@]12CS[C@]1(N)C[C@H](NO)O2

| product | reaction energy (kcal/mol) | barrier (kcal/mol) |
|---|---|---|
| C[C@]1(CS)O[C@@H](NO)CC1=N | 1.5 | 36.0 |
| CC12C[NH+](O)C(CC1(N)[S-])O2 | 18.1 | 57.6 |
| C=C(C)OC(CC(N)=S)NO | 4.4 | 58.2 |
| C=C1CS[C@]1(N)C[C@@H](O)NO | 14.7 | 73.2 |
| CC1=CS[C@]1(N)C[C@@H](O)NO | 13.7 | 75.9 |
| C[C@@H]1CSC(=N)C[C@H](NO)O1 | 1.8 | 92.4 |


Reactions of BN(C)C(F)(F)SC

| product | reaction energy (kcal/mol) | barrier (kcal/mol) |
|---|---|---|
| CS/C(F)=[N+](/C)[BH2-]F | -10.8 | 30.6 |
| CN1BCSC1(F)F.[H][H] | 1.9 | 50.5 |
| BN(C)C(F)=S.CF | 18.4 | 85.1 |
| B/N=C(/F)SC.CF | 25.6 | 95.1 |


Reactions of C=C(C)C(F)CCN=O

| product | reaction energy (kcal/mol) | barrier (kcal/mol) |
|---|---|---|
| C=C1CONCCC1F | -7.5 | 36.1 |
| CC1=C(F)CCNOC1 | -11.9 | 39.7 |
| C=C(C)C(F)C/C=N/O | -15.9 | 62.6 |
| C=C(C)/C=C/CN=O.F | 10.3 | 65.0 |


Reactions of C=C=C(C)N(C)CCl

| product | reaction energy (kcal/mol) | barrier (kcal/mol) |
|---|---|---|
| C=C[C-](C)/[N+](C)=C\Cl | 18.8 | 40.9 |
| C/N=C\Cl.CC#CC | 13.1 | 53.9 |
| C=C=C(C)N=C.CCl | 21.0 | 83.3 |


Reactions of N[C@@H]1CO[C@@]1(O)/C=C/F

| product | reaction energy (kcal/mol) | barrier (kcal/mol) |
|---|---|---|
| NC(CO)C(=O)/C=C/F | -14.8 | 39.3 |
| N[C@@H]1CO[C@H](F)C=C1O | -25.6 | 53.5 |
| N[C@@H]1CO[C@@H](F)C=C1O | -23.4 | 67.8 |
| NC1COC1=C=CF.O | 36.8 | 72.3 |


Reactions of C=C1C=CNO1.C=NC(N)(F)Cl

| product | reaction energy (kcal/mol) | barrier (kcal/mol) |
|---|---|---|
| Cl.N/C(F)=N/CCc1ccno1 | -46.2 | 14.3 |
| C=C1ON=C[C@@H]1CN[C@@](N)(F)Cl | -33.1 | 17.4 |
| C=C1ON=C[C@@H]1N(C)[C@@](N)(F)Cl | -27.5 | 34.8 |


Reactions of C[C@@]12C[C@@H]1C=C(N)O2

| product | reaction energy (kcal/mol) | barrier (kcal/mol) |
|---|---|---|
| C=C(C)/C=C\C(N)=O | -19.2 | 34.0 |
| CC1=CC=CC(N)O1 | -14.4 | 44.4 |
| C=C1CC=CC(N)O1 | -4.9 | 62.8 |
| C[C@@]1(O)C[C@@H]1C=C=N | 20.4 | 70.6 |
| CC1=CC1CC(N)=O | 9.4 | 75.0 |


Reactions of C=C(S)CCS.ClCC1C=N1

| product | reaction energy (kcal/mol) | barrier (kcal/mol) |
|---|---|---|
| S=C(CCS)C[C@@H]1N[C@@H]1CCl | -32.6 | 16.2 |
| C[C@@](S)(CCS)[C@H]1N=C1CCl | -25.9 | 32.9 |
| C=C(CCS)S[NH+]1[CH-]C1CCl | 30.5 | 74.9 |


Reactions of C=N/C(S)=C/C.CCNOCBr

| product | reaction energy (kcal/mol) | barrier (kcal/mol) |
|---|---|---|
| CC/C(S)=N\CCCNOCBr | -25.5 | 52.4 |
| CC/C(S)=N\CC(C)NOCBr | -26.3 | 53.4 |
| C=N[C@@H](S)[C@H](C)CCNOCBr | -16.3 | 88.8 |